Computed reactant, transition state and product (gas phase, no zero-point energy; ±0.6 kcal/mol)

C/N=C1\OC(C)(C)C1C → CC=C(C)C.CN=C=O (retro-[2+2] cycloaddition)

22
reactant, positions in Å
C 0.94 -0.67 3.10
N 0.23 0.35 2.33
C -0.00 0.08 1.13
O 0.32 -1.05 0.41
C -0.23 -0.46 -0.83
C 0.87 -0.27 -1.83
C -1.36 -1.31 -1.35
C -0.67 0.79 -0.01
C -0.15 2.17 -0.37
H 1.90 -0.92 2.64
H 0.36 -1.59 3.17
H 1.12 -0.29 4.10
H 0.51 0.29 -2.70
H 1.23 -1.24 -2.17
H 1.71 0.27 -1.40
H -0.98 -2.29 -1.66
H -1.82 -0.83 -2.21
H -2.12 -1.46 -0.58
H -1.75 0.81 0.12
H 0.93 2.18 -0.47
H -0.42 2.87 0.42
H -0.59 2.52 -1.30

22
transition state, 48 kcal/mol above the reactant
C 0.96 -0.38 3.16
N 0.24 0.31 2.09
C 0.08 -0.35 1.03
O 0.33 -1.50 0.60
C -0.43 -0.28 -1.16
C 0.80 -0.23 -1.99
C -1.43 -1.31 -1.48
C -0.69 0.68 -0.15
C -0.05 2.04 -0.16
H 1.99 -0.59 2.87
H 0.49 -1.33 3.40
H 0.97 0.25 4.04
H 0.54 0.34 -2.89
H 1.11 -1.22 -2.29
H 1.61 0.28 -1.49
H -0.97 -2.26 -1.71
H -1.96 -0.95 -2.38
H -2.16 -1.42 -0.68
H -1.73 0.68 0.17
H 1.02 1.99 -0.34
H -0.18 2.48 0.83
H -0.50 2.69 -0.91

22
product, -1 kcal/mol relative to the reactant
C 1.31 -0.47 3.39
N 0.77 -0.69 2.07
C 0.74 -1.58 1.26
O 0.65 -2.36 0.40
C -0.72 0.08 -1.39
C 0.57 -0.04 -2.15
C -1.75 -0.95 -1.76
C -0.98 1.00 -0.45
C -0.06 2.07 0.06
H 2.39 -0.50 3.37
H 0.94 -1.22 4.08
H 0.99 0.51 3.73
H 0.38 0.01 -3.22
H 1.02 -1.02 -1.96
H 1.29 0.73 -1.89
H -1.37 -1.95 -1.58
H -2.00 -0.88 -2.82
H -2.67 -0.82 -1.19
H -1.95 0.96 0.02
H 0.91 2.06 -0.43
H 0.11 1.94 1.13
H -0.50 3.05 -0.09

Changing bonds at start, saddle and product (Å; atoms numbered as listed): C3–C8 1.50, 1.74, 3.54; O4–C5 1.48, 2.27, 3.32


CC1=C(S)CC(N)=C1CN → C=C1C(=N)CC(S)=C1C.N (loss of ammonia)

22
reactant, positions in Å
C 1.36 1.65 -1.23
C 0.37 0.58 -0.94
C -0.52 0.04 -1.81
S -0.85 0.58 -3.44
C -1.35 -1.00 -1.09
C -0.77 -0.99 0.29
N -1.15 -1.90 1.26
C 0.22 -0.06 0.37
C 1.07 0.21 1.57
N 0.26 0.20 2.79
H 1.31 1.95 -2.27
H 1.18 2.53 -0.61
H 2.38 1.31 -1.02
H -0.44 -0.52 -4.09
H -1.26 -1.99 -1.55
H -2.41 -0.73 -1.09
H -2.09 -2.23 1.18
H -0.90 -1.59 2.19
H 1.83 -0.57 1.68
H 1.61 1.15 1.43
H 0.84 0.36 3.60
H -0.41 0.96 2.76

22
transition state, 35 kcal/mol above the reactant
C 1.27 1.69 -1.25
C 0.37 0.54 -0.96
C -0.57 0.02 -1.79
S -1.00 0.61 -3.38
C -1.26 -1.16 -1.13
C -0.63 -1.19 0.25
N -1.02 -1.83 1.32
C 0.42 -0.23 0.26
C 1.17 -0.04 1.44
N 0.01 0.40 2.74
H 1.11 2.07 -2.25
H 1.10 2.51 -0.54
H 2.31 1.39 -1.15
H -0.47 -0.38 -4.12
H -1.06 -2.09 -1.67
H -2.34 -1.04 -1.08
H -1.81 -2.43 1.12
H -0.62 -0.41 2.58
H 1.50 -0.94 1.95
H 1.90 0.76 1.45
H 0.35 0.42 3.69
H -0.46 1.27 2.50

22
product, 6 kcal/mol relative to the reactant
C 1.51 1.77 -1.74
C 0.53 0.73 -1.32
C -0.41 0.13 -2.09
S -0.72 0.52 -3.77
C -1.23 -0.87 -1.33
C -0.65 -0.78 0.08
N -1.04 -1.40 1.12
C 0.45 0.21 0.05
C 1.23 0.56 1.09
N -0.04 -0.73 4.12
H 1.46 1.95 -2.81
H 1.32 2.71 -1.22
H 2.52 1.45 -1.49
H -1.38 -0.61 -4.05
H -1.11 -1.88 -1.73
H -2.29 -0.63 -1.34
H -1.81 -2.02 0.90
H -0.43 -1.10 3.26
H 1.09 0.11 2.06
H 2.01 1.29 0.96
H -0.06 -1.46 4.81
H -0.66 -0.00 4.44

Bond lengths, start to saddle to product (Å; atoms in order): N7–H18 1.01, 1.94, 2.24; C9–N10 1.47, 1.80, 3.53; N10–H18 2.22, 1.04, 1.02


C=C(C)N1CC1=O → C=NC(=C)C.[C-]#[O+] (retro-[2+1] cycloaddition)

14
reactant, positions in Å
C -0.76 0.54 1.49
C -0.47 0.43 0.20
C -1.41 0.66 -0.94
N 0.84 0.08 -0.22
C 1.82 -0.83 0.46
C 1.28 -0.99 -0.91
O 1.15 -1.62 -1.92
H -0.01 0.36 2.25
H -1.75 0.82 1.80
H -1.44 -0.21 -1.59
H -2.41 0.86 -0.56
H -1.08 1.51 -1.53
H 2.78 -0.39 0.66
H 1.42 -1.50 1.21

14
transition state, 28 kcal/mol above the reactant
C -0.89 -0.26 1.10
C -0.38 0.40 0.03
C -1.25 1.22 -0.87
N 0.94 0.37 -0.41
C 1.77 -0.46 0.42
C 1.20 -1.58 -0.29
O 0.78 -2.36 -1.02
H -0.30 -0.86 1.78
H -1.95 -0.19 1.31
H -1.26 0.80 -1.87
H -2.27 1.27 -0.49
H -0.85 2.23 -0.95
H 2.82 -0.38 0.15
H 1.63 -0.48 1.51

14
product, -13 kcal/mol relative to the reactant
C -0.86 -0.26 1.16
C -0.38 0.35 0.08
C -1.19 1.23 -0.82
N 0.94 0.14 -0.38
C 1.89 0.38 0.43
C 0.79 -3.11 -0.28
O 0.46 -3.25 -1.35
H -0.24 -0.93 1.74
H -1.89 -0.14 1.45
H -1.23 0.80 -1.82
H -2.20 1.35 -0.44
H -0.72 2.21 -0.91
H 2.91 0.18 0.11
H 1.72 0.77 1.43

Bond lengths, start to saddle to product (Å; atoms in order): N4–C6 1.35, 1.97, 3.26; C5–C6 1.48, 1.44, 3.72